Easiest reactions found, calculated (gas phase, no zero-point energy; products apart; ±0.6 kcal/mol)

From CS(=O)(=O)/C=C/C(O)Br
* Br.CS(=O)(=O)/C=C/C=O, barrier 31.4 kcal/mol   ΔE = 12.5 kcal/mol  (loss of hydrogen bromide)
* CS(=O)(O)=CC1OC1Br, barrier 56.8 kcal/mol   ΔE = 54.9 kcal/mol
* C=S(=O)(O)/C=C/C(O)Br, barrier 62.5 kcal/mol   ΔE = 46.5 kcal/mol  ([1,3] hydrogen shift)
* C#CC(O)Br.CS(=O)O, barrier 69.6 kcal/mol   ΔE = 44.2 kcal/mol
* CS(=O)(O)=C/C=C(/O)Br, barrier 72.1 kcal/mol   ΔE = 41.1 kcal/mol  ([1,5] hydrogen shift)